Calculated reactions, lowest barriers found (gas phase, no zero-point energy; reactants and products apart; closed-shell steps only)

Reactant: CCC1BN1.CS/C(F)=N\O
Product: CCCNBO/N=C(/F)SC
Barrier: 81 ± 3 kJ/mol
Reaction energy: -332 ± 3 kJ/mol

Reactant: CCC1BN1.CS/C(F)=N\O
Product: CC[C@H]1BN1[C@](F)(NO)SC
Barrier: 226 ± 3 kJ/mol
Reaction energy: -58 ± 3 kJ/mol

Reactant: C#CCCC(N)(O)P(C)C
Product: C#CCCC(=O)P(C)C.N
Barrier: 160 ± 3 kJ/mol
Reaction energy: +27 ± 3 kJ/mol

Reactant: C#CCCC(N)(O)P(C)C
Product: C#CCCC(=N)P(C)C.O
Barrier: 216 ± 3 kJ/mol
Reaction energy: +48 ± 3 kJ/mol

Reactant: C#CCCC(N)(O)P(C)C
Product: C#CCCC(N)=O.CPC
Barrier: 248 ± 3 kJ/mol
Reaction energy: -4 ± 3 kJ/mol

Reactant: C#CCCC(N)(O)P(C)C
Product: C=C1CCC(N)(P(C)C)O1
Barrier: 253 ± 3 kJ/mol
Reaction energy: -118 ± 3 kJ/mol

Reactant: C#CCCC(N)(O)P(C)C
Product: C#CC/C=C(/N)P(C)C.O
Barrier: 254 ± 3 kJ/mol
Reaction energy: +61 ± 3 kJ/mol

Reactant: CC(=O)C(C)(N)O
Product: CC(=O)C(C)=O.N
Barrier: 163 ± 2 kJ/mol
Reaction energy: +50 ± 2 kJ/mol

Reactant: CC(=O)C(C)(N)O
Product: CC(=N)C(C)=O.O
Barrier: 243 ± 2 kJ/mol
Reaction energy: +56 ± 2 kJ/mol

Reactant: CC(=O)C(C)(N)O
Product: C=C(N)C(C)=O.O
Barrier: 289 ± 2 kJ/mol
Reaction energy: +59 ± 2 kJ/mol

Reactant: CC(=O)C(C)(N)O
Product: C=C(O)C(C)(N)O
Barrier: 300 ± 2 kJ/mol
Reaction energy: +53 ± 2 kJ/mol

Reactant: CC(=O)C(C)(N)O
Product: C=C(O)C(C)=O.N
Barrier: 313 ± 2 kJ/mol
Reaction energy: +66 ± 2 kJ/mol

Reactant: CCC(C)(P)N=S
Product: CC/C(C)=[N+](\P)[S-]
Barrier: 107 ± 9 kJ/mol
Reaction energy: -61 ± 9 kJ/mol

Reactant: CCC(C)(P)N=S
Product: C/C(P)=N\S.C=C
Barrier: 165 ± 9 kJ/mol
Reaction energy: +37 ± 9 kJ/mol

Reactant: NC(=C=O)N1CCO1
Product: NC1=NCCOC1=O
Barrier: 66 ± 9 kJ/mol
Reaction energy: -397 ± 2 kJ/mol

Reactant: NC(=C=O)N1CCO1
Product: C=C.NC1=NOC1=O
Barrier: 153 ± 2 kJ/mol
Reaction energy: -71 ± 2 kJ/mol

Reactant: NC(=C=O)N1CCO1
Product: NC1=NOCCC1=O
Barrier: 236 ± 3 kJ/mol
Reaction energy: -220 ± 2 kJ/mol

Reactant: OCSC(Cl)CCl
Product: OCSCC(Cl)Cl
Barrier: 230 ± 2 kJ/mol
Reaction energy: +3 ± 2 kJ/mol

Reactant: OCSC(Cl)CCl
Product: C=O.SC(Cl)CCl
Barrier: 233 ± 2 kJ/mol
Reaction energy: +84 ± 2 kJ/mol

Reactant: OCSC(Cl)CCl
Product: C=C(Cl)SCO.Cl
Barrier: 277 ± 2 kJ/mol
Reaction energy: +73 ± 2 kJ/mol

Reactant: COP(OC)OCCl
Product: C=O.COP(Cl)OC
Barrier: 180 ± 2 kJ/mol
Reaction energy: +60 ± 2 kJ/mol

Reactant: COP(OC)OCCl
Product: COC.O=POCCl
Barrier: 268 ± 2 kJ/mol
Reaction energy: +100 ± 2 kJ/mol

Reactant: COP(OC)OCCl
Product: COCCl.COP=O
Barrier: 285 ± 2 kJ/mol
Reaction energy: +72 ± 2 kJ/mol

Reactant: COP(OC)OCCl
Product: COP1OCCO1.Cl
Barrier: 297 ± 2 kJ/mol
Reaction energy: -9 ± 2 kJ/mol

Reactant: COP(OC)OCCl
Product: C=O.COPOCCl
Barrier: 301 ± 2 kJ/mol
Reaction energy: +181 ± 2 kJ/mol

Reactant: NC(O)(Cl)Cc1ccc(F)cc1
Product: Cl.NC(=O)Cc1ccc(F)cc1
Barrier: 30 ± 4 kJ/mol
Reaction energy: -14 ± 4 kJ/mol

Reactant: NC(O)(Cl)Cc1ccc(F)cc1
Product: Cl.N=C(O)Cc1ccc(F)cc1
Barrier: 80 ± 4 kJ/mol
Reaction energy: +31 ± 4 kJ/mol

Reactant: NC(O)(Cl)Cc1ccc(F)cc1
Product: N.O=C(Cl)Cc1ccc(F)cc1
Barrier: 166 ± 4 kJ/mol
Reaction energy: +29 ± 4 kJ/mol

Reactant: NC(O)(Cl)Cc1ccc(F)cc1
Product: C=C1C=CC(F)=CC1.NC(=O)Cl
Barrier: 253 ± 4 kJ/mol
Reaction energy: +134 ± 4 kJ/mol

Reactant: NC(O)(Cl)Cc1ccc(F)cc1
Product: N=C(Cl)Cc1ccc(F)cc1.O
Barrier: 256 ± 4 kJ/mol
Reaction energy: +56 ± 4 kJ/mol

Reactant: NC(O)(Cl)Cc1ccc(F)cc1
Product: N/C(Cl)=C/c1ccc(F)cc1.O
Barrier: 287 ± 4 kJ/mol
Reaction energy: +83 ± 4 kJ/mol

Reactant: CC(=O)[C@]1(C)[C@H](C)[C@@]1(C)F
Product: C=CC(C)(F)/C(C)=C(/C)O
Barrier: 148 ± 3 kJ/mol
Reaction energy: +25 ± 3 kJ/mol

Reactant: CC(=O)[C@]1(C)[C@H](C)[C@@]1(C)F
Product: C=C(F)C(C)/C(C)=C(/C)O
Barrier: 154 ± 3 kJ/mol
Reaction energy: +21 ± 3 kJ/mol

Reactant: NN1C=CO1
Product: N/N=C/C=O
Barrier: 5 ± 2 kJ/mol
Reaction energy: -242 ± 2 kJ/mol

Reactant: CO[C@]1(N)CC[C@H]1Cl
Product: COC(=N)CCCCl
Barrier: 242 ± 2 kJ/mol
Reaction energy: -61 ± 2 kJ/mol

Reactant: CO[C@]1(N)CC[C@H]1Cl
Product: CO.N=C1CCC1Cl
Barrier: 253 ± 2 kJ/mol
Reaction energy: +83 ± 2 kJ/mol

Reactant: C=C(C)CC(N)(O)P(C)C
Product: C=C(C)CC(=O)P(C)C.N
Barrier: 156 ± 3 kJ/mol
Reaction energy: +33 ± 3 kJ/mol

Reactant: C=C(C)CC(N)(O)P(C)C
Product: C=C(C)CC(=N)P(C)C.O
Barrier: 210 ± 3 kJ/mol
Reaction energy: +50 ± 3 kJ/mol

Reactant: C=C(C)CC(N)(O)P(C)C
Product: C=C(C)C.CP(C)C(=N)O
Barrier: 214 ± 3 kJ/mol
Reaction energy: +40 ± 3 kJ/mol

Reactant: C=C(C)CC(N)(O)P(C)C
Product: CP1CC(C)(C)CC1(N)O
Barrier: 378 ± 3 kJ/mol
Reaction energy: -62 ± 3 kJ/mol